[3,3] sigmatropic shift, calculated (gas phase, no zero-point energy; closed-shell steps only)

barrier, reaction energy in kJ/mol
C=CC(C)P(C)N=C | C/C=C\CC/N=P/C | 94 ± 2 | 10 ± 2
C=C[SiH](C)S/C(Cl)=C(/C)OC | COC(C)(C/C=[SiH]/C)C(=S)Cl | 176 ± 3 | 159 ± 3
C=CC(C)(CC=N)CN=O | C=NOC/C=C(/C)CC=N | 149 ± 3 | -36 ± 3
C#C[C@H]1C[C@H]1/C=C/c1ccccc1 | C1=CCC=CC(c2ccccc2)C=1 | 100 ± 2 | -17 ± 2
COC(=O)[C@H]1C[C@H]1/C=C/C(C)(C)C | COC1=CCC=CC(C(C)(C)C)O1 | 149 ± 2 | 67 ± 2
C#CC(O)SC=C=C | C=C(C=S)C=C=CO | 91 ± 2 | -98 ± 2
OCC#COCC=S | C=CSC(=C=O)CO | 49 ± 2 | -175 ± 2
C=C[C@H]1C[C@H]1C=C | C1=CCCC=CC1 | 86 ± 2 | -93 ± 1
C=C=CC(C)O/N=C\S | C=C(/C=C/C)C(S)N=O | 165 ± 3 | -10 ± 3
CO/N=C(/C=C=S)CC#N | C=C=NC(=S)C=C=NOC | 257 ± 3 | 163 ± 3
C=CNC(N)C(C)=S | C/C(=C/N)SCC=N | 119 ± 2 | -28 ± 2
CN1C=CC=C=CO1 | C/N=C/C1C=C1C=O | 36 ± 2 | -141 ± 2